Lowest calculated barriers found (electronic energies, gas phase; reactants and products apart; closed-shell steps only)

reactant: C=NC(O)COC
product: C=N.COCC=O
barrier: 51 ± 1 kcal/mol
reaction energy: +18 ± 1 kcal/mol

reactant: C=NC(O)COC
product: C=N.CO/C=C\O
barrier: 69 ± 1 kcal/mol
reaction energy: +23 ± 1 kcal/mol

reactant: C=NC(O)COC
product: C=N/C=C\OC.O
barrier: 70 ± 1 kcal/mol
reaction energy: +13 ± 1 kcal/mol

reactant: C=NC(O)COC
product: C=N/C=C/OC.O
barrier: 71 ± 1 kcal/mol
reaction energy: +12 ± 1 kcal/mol

reactant: C=NC(O)COC
product: C=NC(=O)COC.[H][H]
barrier: 91 ± 1 kcal/mol
reaction energy: +22 ± 1 kcal/mol

reactant: C=NC(O)COC
product: C=NC=O.COC
barrier: 92 ± 1 kcal/mol
reaction energy: +15 ± 1 kcal/mol

reactant: C=NC(O)COC
product: C=NC(C)O.C=O
barrier: 92 ± 2 kcal/mol
reaction energy: +9 ± 1 kcal/mol

---

reactant: C=N[C@@H](C)[C@@](C)(O)C(=C)ON
product: C=C1ONCN[C@@H](C)[C@@]1(C)O
barrier: 56 ± 1 kcal/mol
reaction energy: -14 ± 1 kcal/mol

reactant: C=N[C@@H](C)[C@@](C)(O)C(=C)ON
product: C=N/C(C)=C(\C)C(=C)ON.O
barrier: 76 ± 1 kcal/mol
reaction energy: +12 ± 1 kcal/mol

reactant: C=N[C@@H](C)[C@@](C)(O)C(=C)ON
product: C=C(ON)C(C)=O.C=NCC
barrier: 87 ± 1 kcal/mol
reaction energy: +11 ± 1 kcal/mol

---

reactant: N/N=C\NO
product: N=CN=N.O
barrier: 28 ± 1 kcal/mol
reaction energy: -21 ± 1 kcal/mol

---

reactant: CC(C)S.NC1OC1=C=S
product: C[C-](C)[SH+]S/C=C1/OC1N
barrier: 19 ± 1 kcal/mol
reaction energy: +9 ± 1 kcal/mol

reactant: CC(C)S.NC1OC1=C=S
product: CC(=S)[C@@]1([C@H](C)S)O[C@H]1N
barrier: 67 ± 1 kcal/mol
reaction energy: -46 ± 1 kcal/mol